Calculated reactions (electronic energies, gas phase; from a machine-learned potential)

CC(=[CH2:1])[C@@H:2]([C@H](C)CCl)[S:3][CH3:4] → CC([CH3:1])=[CH:2]C(C)CCl.[S:3]=[CH2:4] (fragmentation): broken C2-S3, C4-H5; formed C1-H5; barrier 182 ± 3 kJ/mol

C=C(C)[C@H](SC)[C@H:1](C)[CH2:2][Cl:3] → C=C(C)C(SC)[C:1](C)=[CH2:2].[ClH:3] (loss of hydrogen chloride): broken C1-H4, C2-Cl3; formed Cl3-H4; barrier 256 ± 3 kJ/mol

CC(=[CH2:1])[C@@H:2]([C@H](C)CCl)[S:3]C → C/C([CH2:1][S:3]C)=[CH:2]\C(C)CCl ([1,3] shift of a group): broken C2-S3; formed C1-S3; barrier 262 ± 9 kJ/mol

C=C(C)[C@H:1]([S:2]C)[C@H:3](C)CCl → C=C(C)/[CH:1]=[C:3](\C)CCl.C[SH:2] (loss of methanethiol): broken C1-S2, C3-H4; formed S2-H4; barrier 277 ± 9 kJ/mol

* * *

C[C:1]1(C)[O:2]C(Cl)=N[CH2:3][CH:4]1N → C[C:1](C)=[CH:4]N.ClC(N=[CH2:3])=[O:2] (retro-[4+2] cycloaddition): broken C1-O2, C3-C4; barrier 177 ± 3 kJ/mol

C[C:1]1([CH3:2])C(N)C[N:4]=C(Cl)[O:3]1 → C[C:1](C(N)C[NH:4]C(Cl)=[O:3])=[CH2:2] (rearrangement): broken C1-O3, C2-H5; formed N4-H5; barrier 226 ± 3 kJ/mol

CC1(C)O[C:1](Cl)=[N:2]CC1[NH2:3] → CC1(C)O[C@@:1]2(Cl)[NH:2]C[C@@H]1[NH:3]2 (rearrangement): broken N3-H4; formed C1-N3, N2-H4; barrier 291 ± 3 kJ/mol

C[C:1]1(C)OC(Cl)=NC[CH:2]1[NH2:3] → C[CH:1](C)O/C(Cl)=N\C[CH:2]=[NH:3] (rearrangement): broken C1-C2, N3-H4; formed C1-H4; barrier 444 ± 3 kJ/mol

CC1(C)OC(Cl)=N[CH2:1][CH:2]1[NH2:3] → CC(C)(O/C(Cl)=N\[CH3:1])[CH:2]=[NH:3] (rearrangement): broken C1-C2, N3-H4; formed C1-H4; barrier 449 ± 3 kJ/mol

* * *

C=CC(=[CH2:1])[N:2](CCS)[O:3][CH3:4] → C=C/C([CH3:1])=[N:2]\CCS.[O:3]=[CH2:4] (loss of formaldehyde): broken N2-O3, C4-H5; formed C1-H5; barrier 144 ± 3 kJ/mol

C=CC(=[CH2:1])[N:2](CCS)[O:3]C → C=C/C([CH2:1][O:3]C)=[N:2]/CCS ([1,3] shift of a group): broken N2-O3; formed C1-O3; barrier 206 ± 9 kJ/mol

C=CC(N(OC)[CH2:2]CS)=[CH2:1] → C=C[C-](/[N+](OC)=[CH:2]/CS)[CH3:1] ([1,4] hydrogen shift): broken C2-H3; formed C1-H3; barrier 291 ± 3 kJ/mol

* * *

C=C/[C:1](Cl)=C\[N:2](C)[CH2:3][S:4]CC → C=C[C:1](Cl)(/C=[N:2]/C)[S+:4](CC)[CH2-:3] ([2,3] sigmatropic shift): broken N2-C3; formed C1-S4; barrier 191 ± 3 kJ/mol

CCSC[N:2](/C=C(/Cl)C=[CH2:1])[CH3:3] → CCSC/[N:2]=C/C(Cl)=C\[CH2:1][CH3:3] ([1,5] shift of a group): broken N2-C3; formed C1-C3; barrier 268 ± 3 kJ/mol

* * *

CP(CC([O-])=[NH:1])[CH3:2] → CP(CC(=O)[NH2:1])[CH2-:2] ([1,5] hydrogen shift): broken C2-H3; formed N1-H3; barrier 91 ± 2 kJ/mol

C[P:3](C)[CH2:1]C([O-])=[NH:2] → C[P:3](C)[NH:2]C([O-])=[CH2:1] ([1,3] shift of a group): broken C1-P3; formed N2-P3; barrier 142 ± 2 kJ/mol

CP(C)[CH2:1]C(=N)[O-:2] → CP(C)/[CH:1]=C(/[NH-])[OH:2] ([1,3] hydrogen shift): broken C1-H3; formed O2-H3; barrier 194 ± 2 kJ/mol

CP(C)[CH2:1]C([O-])=[NH:2] → CP(C)/[CH:1]=C(/[O-])[NH2:2] ([1,3] hydrogen shift): broken C1-H3; formed N2-H3; barrier 200 ± 2 kJ/mol

* * *

C[C@H]1C[C@@H]([C@@H:1]([SiH3:2])[Cl:3])C1 → C[C@H]1C[C@@H]([CH2:1][SiH2:2][Cl:3])C1 (rearrangement): broken C1-Cl3, Si2-H4; formed C1-H4, Si2-Cl3; barrier 208 ± 2 kJ/mol

C[C@H]1C[C@@H:1]([C@@H:2]([SiH3])[Cl:3])C1 → CC1C[C:1](=[CH:2][SiH3])C1.[ClH:3] (loss of hydrogen chloride): broken C1-H4, C2-Cl3; formed Cl3-H4; barrier 232 ± 2 kJ/mol

C[C@H:1]1[CH2:2][C@@H:3]([C@@H]([SiH3])Cl)[CH2:4]1 → C[CH:1]=[CH2:4].[SiH3]C(Cl)[CH:3]=[CH2:2] (retro-[2+2] cycloaddition): broken C1-C2, C3-C4; barrier 293 ± 9 kJ/mol

C[C@H]1C[C@@H]([C@@H:1]([SiH3:2])[Cl:3])C1 → C[C@H]1C[C@@H]([CH:1]=[SiH2:2])C1.[ClH:3] (loss of hydrogen chloride): broken C1-Cl3, Si2-H4; formed Cl3-H4; barrier 303 ± 2 kJ/mol

C[C@@H]1C[C@H:2]([C@@H:3]([SiH3])Cl)[CH2:1]1 → CC(C/[CH:2]=[C:3](\[SiH3])Cl)[CH3:1] (rearrangement): broken C1-C2, C3-H4; formed C1-H4; barrier 388 ± 2 kJ/mol